Lowest calculated barriers found (electronic energies, gas phase; reactants and products apart; closed-shell steps only; from a machine-learned potential)

C=CNC(C)(C(=C)C)C(N)N
- C[C@]1(C(N)N)N[C@@H]2C[C@@]1(C)C2: energy change -1 ± 1 kcal/mol, activation energy 55 ± 2 kcal/mol
- C=C1C[C@H](C)N[C@]1(C)C(N)N: energy change -17 ± 1 kcal/mol, activation energy 56 ± 1 kcal/mol
- C=CNC(C)(C=N)C(=C)C.N: energy change +15 ± 1 kcal/mol, activation energy 65 ± 1 kcal/mol
- C=C(C)C(C)(/N=C/C)C(N)N: energy change -4 ± 1 kcal/mol, activation energy 65 ± 1 kcal/mol
- [CH-]=C[NH2+]C(C)(C(=C)C)C(N)N: energy change +65 ± 1 kcal/mol, activation energy 75 ± 1 kcal/mol
- C.C=C/N=C(/C(=C)C)C(N)N: energy change +18 ± 1 kcal/mol, activation energy 106 ± 1 kcal/mol

C[C@H]1C(=O)[C@H]2SN12
- C/C=N\SC=C=O: energy change -12 ± 1 kcal/mol, activation energy 34 ± 1 kcal/mol
- CC1C(=O)C=[N+]1[S-]: energy change -8 ± 1 kcal/mol, activation energy 34 ± 2 kcal/mol
- C/C=N/C=S.[C-]#[O+]: energy change -17 ± 1 kcal/mol, activation energy 48 ± 2 kcal/mol
- CC1=[NH+]C([S-])C1=O: energy change +9 ± 1 kcal/mol, activation energy 61 ± 1 kcal/mol
- CC1=C(O)C2SN12: energy change +22 ± 1 kcal/mol, activation energy 85 ± 1 kcal/mol
- CC1C(O)=C2SN21: energy change +56 ± 1 kcal/mol, activation energy 87 ± 1 kcal/mol

C[Si@]1(S)C[C@@H]1O.Cc1occc1F
- C[C@@]1(S[Si@@]2(C)C[C@@H]2O)OCC=C1F: energy change -6 ± 1 kcal/mol, activation energy 24 ± 1 kcal/mol
- CC1=C(F)C[C@@H](S[Si@@]2(C)C[C@@H]2O)O1: energy change -6 ± 1 kcal/mol, activation energy 44 ± 1 kcal/mol
- CC1=C(F)C[C@@H](O[C@H]2C[Si@]2(C)S)O1: energy change -9 ± 1 kcal/mol, activation energy 53 ± 1 kcal/mol
- C[C@H]1O[C@H]([C@H]2[C@H](O)[Si@@]2(C)S)C=C1F: energy change -10 ± 1 kcal/mol, activation energy 60 ± 1 kcal/mol
- C[C@H]1O[C@H](C[Si@]2(S)C[C@@H]2O)C=C1F: energy change -7 ± 1 kcal/mol, activation energy 60 ± 1 kcal/mol
- C[C@@]1([C@H]2[C@H](O)[Si@@]2(C)S)OCC=C1F: energy change -8 ± 1 kcal/mol, activation energy 63 ± 1 kcal/mol